Easiest reactions found, calculated (electronic energies, gas phase; products apart; from a machine-learned potential)

reaction, barrier, reaction energy (kcal/mol)
CC(=S)C(C)(F)Cl -> C[C@]1(F)S[C@]1(C)Cl | 40.9 ± 0.5 | 1.3 ± 0.5
CC(=S)C(C)(F)Cl -> C/C(F)=C(/C)SCl | 48.6 ± 2.1 | 4.0 ± 0.5
CC(=S)C(C)(F)Cl -> C=C(F)C(C)=S.Cl | 53.3 ± 0.5 | 18.3 ± 0.5
CC(=S)C(C)(F)Cl -> C=C(S)C(C)(F)Cl | 59.7 ± 0.5 | 3.2 ± 0.5
CC(=S)C(C)(F)Cl -> C=C(Cl)C(C)=S.F | 63.9 ± 0.5 | 15.2 ± 0.5